Substituent effects on [R]C=CC with ethanol (addition), calculated (gas phase, electronic energies; relative to separate molecules; closed-shell steps only; lowest routes found)

R = methyl: C/C=C/C.CCO → CCOC(C)CC

| R | barrier (kcal/mol) | reaction energy (kcal/mol) |
|---|---|---|
| carbamoyl | 49.7 ± 0.6 | -17.6 ± 0.6 |
| chloromethyl | 50.3 ± 0.6 | -18.2 ± 0.6 |
| H | 50.5 ± 0.2 | -19.0 ± 0.2 |
| methyl | 54.1 ± 0.3 | -16.9 ± 0.3 |
| vinyl | 55.9 ± 0.3 | -12.6 ± 0.3 |
| dimethylamino | 60.8 ± 0.6 | -12.3 ± 0.6 |